Loss of hydrogen cyanide: 10 computed examples (electronic energies, gas phase; products apart; closed-shell steps only; machine-learned potential)

(barrier, reaction energy; eV)
CN[C@]1(C#N)S[C@]1(C)ON | C#N.C/N=C1\SC1(C)ON | 4.17 ± 0.09 | 1.07 ± 0.03
C=NN(C)C(=C)OC | C#N.C/N=C(\C)OC | 1.43 ± 0.03 | -1.23 ± 0.02
C#CC([SiH3])(N=C)/C(C)=C(\C)S | C#N.C=C=C([SiH3])/C(C)=C(\C)S | 1.63 ± 0.03 | -0.37 ± 0.03
C=C(CC)SC=N | C#N.CCC(C)=S | 1.39 ± 0.02 | 0.24 ± 0.02
C=NOC(=C)C(C)CO | C#N.CC(=O)C(C)CO | 1.19 ± 0.03 | -1.78 ± 0.03
C=C[C@H](C=O)C(C=N)C=N | C#N.C=CC(C=O)/C=C/N | 1.59 ± 0.03 | 0.48 ± 0.03
C=C(CC)SC=N | C#N.C=C(S)CC | 2.69 ± 0.02 | 0.45 ± 0.02
CON(C=N)C=O | C#N.CO/N=C/O | 1.56 ± 0.02 | 0.71 ± 0.02
C=NO/C(=C/C)CCSCO | C#N.CCC(=O)CCSCO | 1.12 ± 0.04 | -1.70 ± 0.03
CC#C/C(OC=N)=C(/C)N=O | C#N.CC#CC(=O)C(C)N=O | 1.66 ± 0.03 | 0.24 ± 0.03